Substitution at carbon, calculated barrier and reaction energy (gas phase, electronic energies; relative to the pair in contact; products in contact; closed-shell steps only; ±0.6 kcal/mol)

(barrier, reaction energy; kcal/mol)
BrC1=CCC1.C[O-] → COC1=CCC1.[Br-]: 10.8, -58.9
BrC1=CCC1.[CH2-]C#N → N#CCC1=CCC1.[Br-]: 11.2, -64.1
ClC1=CCC1.[CH2-]C#N → N#CCC1=CCC1.[Cl-]: 12.8, -55.4
COC1=CCC1.[Br-] → CBr.[O-]C1=CCC1: 30.2, 24.6
N#CC1=CCC1.[F-] → FC1=CCC1.[C-]#N: 32.5, 11.8
CS(=O)C1=CCC1.[Cl-] → CCl.[O-]SC1=CCC1: 35.1, 22.2
ClC1=CCC1.[Br-] → BrC1=CCC1.[Cl-]: 39.5, 7.9
CS(=O)(=O)C1=CCC1.[Br-] → CBr.O=S([O-])C1=CCC1: 42.4, 33.7
OCCC1=CCC1.[Br-] → BrCCC1=CCC1.[OH-]: 61.7, 57.9
COC(=O)C1=CCC1.[Cl-] → CCl.O=C([O-])C1=CCC1: 63.5, 7.2
C#CCC1=CCC1.[Br-] → BrCC1=CCC1.[C-]#C: 64.1, 60.1
COCC1=CCC1.[Cl-] → CCl.[O-]CC1=CCC1: 80.5, 39.7